Isomers by computed energy, kJ/mol (gas phase, no zero-point energy; best shapes found; from a machine-learned potential, ±3 kJ/mol)

isomer,energy
CC(=O)CC(=O)CB(O)O,0
O=CCCC(=O)CB(O)O,14
O=C(/C=C/CO)CB(O)O,71
O=C(CB(O)O)CC1CO1,105
OB(O)C/C(O)=C/C1CO1,161